Addition, calculated reaction energy (gas phase, electronic energies; relative to separate molecules; closed-shell steps only; ±0.03 eV)

reaction energy in eV
B1C=C2CC2=C1.OC1=C([SiH3])C1 → O=C1C[C@]1([SiH3])[C@@]12CBC=C1C2: -2.91
C=P.O=C(F)CCCO → CPO/C(F)=C/CCO: -0.43
C[SiH2]C(=S)Cl.OCO/C=C/Br → C[SiH2]C(S)(Cl)OCO/C=C/Br: -0.30
Nc1ccccc1.O=C(F)CS → NC1(SCC(=O)F)C=CC=CC1: 0.58
CN(C)/C=C/F.[CH2-][S+](C)C → CN(C)C([CH-]F)C[S+](C)C: 0.72
CO.CSCC(=O)F → COC(O)(F)CSC: -0.44
CN(C)CC(=O)F.[SiH4] → CN(C)CC(F)O[SiH3]: -1.35
C/C(C=S)=N\S.O=CP12=C3NSC31O2 → CC(=C=S)N(S)C(O)P12=C3NSC31O2: 0.27
CC#CCC(=O)F.Cl → C/C(Cl)=C/CC(=O)F: -1.36
C=CC(=C)OC.NCCC(=O)F → C=C(OC)[C@H](C)[C@@H](N)CC(=O)F: -1.00